Computed reactions, easiest found (gas phase, electronic energies; products apart)

**SC#CC1=CC1**
1. S=C=CC1=CC1; reaction energy -13.9 ± 0.4 kcal/mol, activation energy 43.2 ± 0.4 kcal/mol
2. SC=C=C1C=C1; reaction energy 7.5 ± 0.4 kcal/mol, activation energy 82.4 ± 0.4 kcal/mol

**C=C(N)[C@](F)(NC)[C@H]1O[C@@H]1C**
1. C=C(N)/C(=N/C)[C@H]1O[C@@H]1C.F; reaction energy 12.8 ± 0.8 kcal/mol, activation energy 30.9 ± 0.8 kcal/mol
2. CN/C(F)=C(\N)CC(C)C=O; reaction energy -10.9 ± 0.8 kcal/mol, activation energy 47.7 ± 0.8 kcal/mol
3. C=C[C@H](O)[C@@](F)(NC)C(=C)N; reaction energy -9.0 ± 0.8 kcal/mol, activation energy 63.5 ± 0.8 kcal/mol
4. C=C(N)[C@](F)(NC)[C@@H](C)C=O; reaction energy -17.4 ± 0.8 kcal/mol, activation energy 67.5 ± 2.1 kcal/mol
5. CN[C@@](F)(C(C)=N)[C@H]1O[C@@H]1C; reaction energy -2.2 ± 0.8 kcal/mol, activation energy 73.6 ± 0.8 kcal/mol
6. C=C(N)[C@](F)([NH2+]C)[C-]1O[C@@H]1C; reaction energy 62.5 ± 0.8 kcal/mol, activation energy 76.6 ± 0.8 kcal/mol